Easiest reactions found, calculated (gas phase, electronic energies; reactants and products apart; closed-shell steps only; machine-learned potential)

{
  "reactant": "OC1=C=CC(O)OCS1",
  "reactions_ev": [
    {
      "product": "O=C1C=CC(O)OCS1",
      "reaction_energy": -1.47,
      "barrier": 1.38,
      "error": 0.03,
      "type": "[1,3] hydrogen shift"
    },
    {
      "product": "O=CC=C=C(O)SCO",
      "reaction_energy": -0.19,
      "barrier": 1.85,
      "error": 0.03
    },
    {
      "product": "OC#CCC(O)OC=S",
      "reaction_energy": 0.05,
      "barrier": 1.85,
      "error": 0.03
    },
    {
      "product": "OC(=S)C1=CC(O)OC1",
      "reaction_energy": -1.83,
      "barrier": 1.87,
      "error": 0.03,
      "type": "[1,3] shift of a group"
    },
    {
      "product": "O=CS/C(O)=C/C=C/O",
      "reaction_energy": -1.28,
      "barrier": 1.94,
      "error": 0.03
    },
    {
      "product": "O=C=C=CC(O)OCS",
      "reaction_energy": 0.06,
      "barrier": 2.08,
      "error": 0.03
    },
    {
      "product": "C#CC(O)SCOC=O",
      "reaction_energy": -0.33,
      "barrier": 2.29,
      "error": 0.03
    },
    {
      "product": "C=C=C(O)SCOC=O",
      "reaction_energy": -0.41,
      "barrier": 3.11,
      "error": 0.03
    }
  ]
}
{
  "reactant": "C[C@]1(O)CN[C@H](N)O1",
  "reactions_ev": [
    {
      "product": "CC(=O)CNC(N)O",
      "reaction_energy": 0.15,
      "barrier": 2.04,
      "error": 0.02
    },
    {
      "product": "CC(O)(O)CNC=N",
      "reaction_energy": 0.04,
      "barrier": 2.61,
      "error": 0.02
    }
  ]
}
{
  "reactant": "OC1CCCNS1",
  "reactions_ev": [
    {
      "product": "O=CCCCNS",
      "reaction_energy": 0.5,
      "barrier": 2.28,
      "error": 0.02
    },
    {
      "product": "O/C=C/CC[NH2+][S-]",
      "reaction_energy": 1.14,
      "barrier": 2.35,
      "error": 0.02
    },
    {
      "product": "C1=CSNCC1.O",
      "reaction_energy": 0.48,
      "barrier": 3.08,
      "error": 0.02,
      "type": "loss of water"
    },
    {
      "product": "OSC1CCCN1",
      "reaction_energy": 0.33,
      "barrier": 3.12,
      "error": 0.03
    },
    {
      "product": "C=CCC(O)SN",
      "reaction_energy": 0.52,
      "barrier": 3.43,
      "error": 0.02
    },
    {
      "product": "CCCNSC=O",
      "reaction_energy": 0.1,
      "barrier": 3.91,
      "error": 0.02
    },
    {
      "product": "C=NSC(O)CC",
      "reaction_energy": 0.5,
      "barrier": 4.63,
      "error": 0.02
    },
    {
      "product": "OCC1CCNS1",
      "reaction_energy": 0.1,
      "barrier": 4.8,
      "error": 0.02
    }
  ]
}
{
  "reactant": "CONC(C)/C(S)=C/N",
  "reactions_ev": [
    {
      "product": "CC(=N)/C(S)=C/N.CO",
      "reaction_energy": -1.16,
      "barrier": 2.81,
      "error": 0.03,
      "type": "loss of methanol"
    },
    {
      "product": "CON[C@H](C)[C@H](S)C=N",
      "reaction_energy": 0.2,
      "barrier": 3.19,
      "error": 0.03,
      "type": "[1,3] hydrogen shift"
    },
    {
      "product": "CONC(C)=C=CN.S",
      "reaction_energy": 1.62,
      "barrier": 3.7,
      "error": 0.03,
      "type": "loss of hydrogen sulfide"
    }
  ]
}
{
  "reactant": "C=C[C@]1(C)OC(C)=N[C@@H]1C",
  "reactions_ev": [
    {
      "product": "C=CC(C)/C(C)=N\\C(C)=O",
      "reaction_energy": 0.23,
      "barrier": 2.64,
      "error": 0.03
    },
    {
      "product": "CC(=O)N1CC=C(C)C1C",
      "reaction_energy": -0.61,
      "barrier": 2.68,
      "error": 0.03,
      "type": "[3,3] sigmatropic shift"
    },
    {
      "product": "C=C/C(C)=C(\\C)NC(C)=O",
      "reaction_energy": -0.06,
      "barrier": 3.17,
      "error": 0.03
    },
    {
      "product": "C=CC(C)(C=C)OC(C)=N",
      "reaction_energy": 1.04,
      "barrier": 3.22,
      "error": 0.03
    },
    {
      "product": "C=C=C(C)C(C)NC(C)=O",
      "reaction_energy": 0.52,
      "barrier": 3.39,
      "error": 0.03
    }
  ]
}
{
  "reactant": "CC1(O)NC1=O.OC1C=C1CCl",
  "reactions_ev": [
    {
      "product": "CC(=N)O.O=C=C/C(=C/O)CCl",
      "reaction_energy": -2.65,
      "barrier": 1.09,
      "error": 0.04
    },
    {
      "product": "C[C@]1(O)N[C@@]1(O)O[C@@H]1C=C1CCl",
      "reaction_energy": -0.87,
      "barrier": 1.33,
      "error": 0.04,
      "type": "addition"
    }
  ]
}
{
  "reactant": "C/C(C(N)=S)=C(/S)NF",
  "reactions_ev": [
    {
      "product": "C/C(C(=S)NF)=C(\\N)S",
      "reaction_energy": 0.02,
      "barrier": 0.08,
      "error": 0.03,
      "type": "[1,5] hydrogen shift"
    },
    {
      "product": "C/C(C([NH3+])=S)=C(/[S-])NF",
      "reaction_energy": 0.46,
      "barrier": 0.68,
      "error": 0.03,
      "type": "[1,5] hydrogen shift"
    },
    {
      "product": "CC1(C(=N)S)SC1=N.F",
      "reaction_energy": -1.07,
      "barrier": 1.02,
      "error": 0.03,
      "type": "loss of hydrogen fluoride"
    },
    {
      "product": "C/C(C(=N)S)=C(/S)NF",
      "reaction_energy": 0.59,
      "barrier": 1.75,
      "error": 0.03,
      "type": "[1,3] hydrogen shift"
    }
  ]
}
{
  "reactant": "C/C(N)=C(/C)Cl.CC(O)C(=O)F",
  "reactions_ev": [
    {
      "product": "CC(=N)[C@](C)(Cl)[C@](O)(F)[C@H](C)O",
      "reaction_energy": -0.45,
      "barrier": 0.7,
      "error": 0.04,
      "type": "addition"
    },
    {
      "product": "C[C@@H](Cl)[C@@](C)(N)O[C@@H](C)C(=O)F",
      "reaction_energy": -0.76,
      "barrier": 1.3,
      "error": 0.04,
      "type": "addition"
    },
    {
      "product": "C=C(Cl)[C@](C)(N)[C@@](O)(F)[C@H](C)O",
      "reaction_energy": -0.04,
      "barrier": 1.93,
      "error": 0.04,
      "type": "addition"
    },
    {
      "product": "CC(=N)[C@](C)(Cl)O[C@@H](F)[C@H](C)O",
      "reaction_energy": -0.1,
      "barrier": 2.29,
      "error": 0.04,
      "type": "addition"
    },
    {
      "product": "C[C@@H](N)[C@@](C)(Cl)O[C@@H](C)C(=O)F",
      "reaction_energy": -0.61,
      "barrier": 2.59,
      "error": 0.04,
      "type": "addition"
    },
    {
      "product": "C/C(N)=C(\\Cl)C[C@](O)(F)[C@H](C)O",
      "reaction_energy": -0.39,
      "barrier": 3.37,
      "error": 0.04,
      "type": "addition"
    }
  ]
}
{
  "reactant": "CC1C=C1P(N)O",
  "reactions_ev": [
    {
      "product": "CC1C=C1P([NH3+])[O-]",
      "reaction_energy": 0.76,
      "barrier": 1.49,
      "error": 0.02,
      "type": "[1,3] hydrogen shift"
    },
    {
      "product": "CC1C=C1.NP=O",
      "reaction_energy": 0.42,
      "barrier": 2.35,
      "error": 0.02
    },
    {
      "product": "CC1C=C1P=N.O",
      "reaction_energy": 1.73,
      "barrier": 2.47,
      "error": 0.02,
      "type": "loss of water"
    },
    {
      "product": "CC1=CC/1=P/N.O",
      "reaction_energy": 1.54,
      "barrier": 3.36,
      "error": 0.02,
      "type": "loss of water"
    }
  ]
}
{
  "reactant": "CCC(C)BOCN",
  "reactions_ev": [
    {
      "product": "BOCN.C/C=C/C",
      "reaction_energy": 1.3,
      "barrier": 1.93,
      "error": 0.02
    },
    {
      "product": "C=N.CCC(C)BO",
      "reaction_energy": 0.73,
      "barrier": 2.24,
      "error": 0.03
    },
    {
      "product": "CCCB(C)OCN",
      "reaction_energy": -0.39,
      "barrier": 2.79,
      "error": 0.02
    },
    {
      "product": "C=CBOCN.CC",
      "reaction_energy": 0.95,
      "barrier": 3.72,
      "error": 0.09,
      "type": "loss of ethane"
    }
  ]
}
{
  "reactant": "C[C@H]1C(=O)B(S)[C@@H](S)[C@]1(F)Cl",
  "reactions_ev": [
    {
      "product": "CC1C(F)(Cl)C2[S+]3[B-]2(S)C13O",
      "reaction_energy": -0.01,
      "barrier": 1.6,
      "error": 0.03
    },
    {
      "product": "C[C@@H](C=O)[C@@](F)(Cl)[C@@H]1SB1S",
      "reaction_energy": 0.15,
      "barrier": 1.8,
      "error": 0.03
    },
    {
      "product": "CC1C(=O)B(S)C(S)=C1F.Cl",
      "reaction_energy": 0.33,
      "barrier": 2.11,
      "error": 0.03,
      "type": "loss of hydrogen chloride"
    }
  ]
}
{
  "reactant": "C=C1[NH2+][BH2-]C(CC)[SiH2]1",
  "reactions_ev": [
    {
      "product": "BNC(=C)[SiH2]CCC",
      "reaction_energy": -0.71,
      "barrier": 2.19,
      "error": 0.03
    },
    {
      "product": "C=C[SiH2]C(BN)CC",
      "reaction_energy": -1.2,
      "barrier": 3.21,
      "error": 0.02
    },
    {
      "product": "[BH3-][NH2+]C(=C)/[SiH]=C/CC",
      "reaction_energy": 1.85,
      "barrier": 3.37,
      "error": 0.03
    },
    {
      "product": "BC(CC)[SiH2]C(C)=N",
      "reaction_energy": 0.63,
      "barrier": 3.47,
      "error": 0.03
    },
    {
      "product": "C#C[SiH2]C([BH2-][NH3+])CC",
      "reaction_energy": 0.51,
      "barrier": 3.75,
      "error": 0.02
    }
  ]
}